Lowest calculated barriers found (gas phase, electronic energies; products apart; closed-shell steps only; machine-learned potential, ±3 kJ/mol)

From N[C@@H](N[C@@H]1CO1)C(=O)O

| product | barrier (kJ/mol) | reaction energy (kJ/mol) | kind |
|---|---|---|---|
| NC(/N=C/CO)C(=O)O | 139 | -66 |  |
| NC(NCC=O)C(=O)O | 174 | -74 |  |
| N.O=C(O)/C=N/C1CO1 | 204 | 61 | loss of ammonia |
| N=CC(=O)O.NC1CO1 | 261 | 69 |  |
| N[C@H]1N[C@H](CO)OC1=O | 312 | -92 |  |
| NC(NC1CO1)=C(O)O | 327 | 88 | [1,3] hydrogen shift |

From CC(C)(C)NC(F)C(=O)O

| product | barrier (kJ/mol) | reaction energy (kJ/mol) | kind |
|---|---|---|---|
| CC(C)(C)NC(F)=C(O)O | 332 | 112 | [1,3] hydrogen shift |